Computed activation energies (electronic energies, gas phase; machine-learned potential, ±0.7 kcal/mol)

C/C(N)=C1/CC(=[CH2:1])[N:2]1[CH2:3][OH:4]>>C/C(N)=C1/CC([CH3:1])=[N:2]1.[CH2:3]=[O:4]
broken N2–C3, O4–H5; formed C1–H5
barrier 35.3 kcal/mol